Computed reactant, transition state and product (gas phase, no zero-point energy; ±0.6 kcal/mol)

BC(C)(C)C1=C(N)C1F → BC(C)(C)C1=CC1=N.F (loss of hydrogen fluoride)

Start (Å)
B -0.3 -2.0 0.0
C -0.7 -0.5 0.2
C -2.0 -0.1 -0.3
C -0.6 -0.4 1.7
C 0.4 0.4 -0.4
C 1.6 0.7 -0.9
N 2.8 0.2 -1.4
C 0.7 1.8 -0.6
F 1.1 2.7 0.4
H -1.2 -2.8 0.0
H 0.8 -2.3 -0.1
H -2.8 -0.7 0.1
H -2.1 -0.1 -1.4
H -2.3 1.0 -0.0
H -0.8 0.7 2.0
H 0.3 -0.6 2.1
H -1.4 -1.0 2.2
H 3.5 0.9 -1.4
H 3.1 -0.7 -1.1
H 0.3 2.5 -1.4

Saddle point (Å), 31.0 kcal/mol above the start
B -0.5 -2.1 -0.2
C -0.8 -0.5 0.0
C -2.2 -0.0 -0.3
C -0.5 -0.5 1.6
C 0.2 0.3 -0.6
C 1.6 0.6 -0.9
N 2.9 0.5 -0.8
C 0.6 1.6 -1.0
F 2.0 2.7 0.2
H -1.4 -2.8 -0.0
H 0.6 -2.4 -0.4
H -2.9 -0.7 0.2
H -2.4 -0.1 -1.3
H -2.3 1.0 0.1
H -0.6 0.5 1.9
H 0.5 -0.8 1.8
H -1.3 -1.1 2.1
H 3.3 1.4 -0.6
H 3.2 -0.4 -0.4
H 0.4 2.6 -1.4

Product (Å), 0.8 kcal/mol from the start
B -0.6 -2.0 -0.4
C -0.9 -0.5 0.1
C -2.3 -0.0 -0.1
C -0.7 -0.8 1.6
C 0.1 0.4 -0.4
C 1.5 0.8 -0.5
N 2.7 0.8 -0.2
C 0.4 1.6 -1.0
F 4.2 2.7 -1.2
H -1.5 -2.8 -0.5
H 0.5 -2.3 -0.7
H -3.0 -0.8 0.2
H -2.5 0.1 -1.2
H -2.5 0.9 0.4
H -0.9 0.1 2.2
H 0.4 -1.1 1.8
H -1.3 -1.6 2.0
H 3.7 2.0 -0.8
H 3.0 -0.1 0.3
H 0.0 2.4 -1.6

Changing bonds at start, saddle and product (Å; atoms numbered as listed): N7-H18 1.00, 1.02, 1.64; C8-F9 1.41, 2.19, 3.97; F9-H18 3.49, 2.02, 0.96


CSSC[C@H]1C[C@H]1F → C=CC(F)CSSC

Start (Å)
C 2.0 2.8 0.2
S 0.4 2.4 -0.5
S 0.7 0.7 -1.6
C 0.5 -0.6 -0.3
C -0.9 -0.7 0.2
C -1.9 -1.4 -0.6
C -1.4 -2.0 0.7
F -0.6 -3.1 0.6
H 2.7 2.9 -0.6
H 1.9 3.7 0.8
H 2.3 2.0 0.9
H 0.8 -1.5 -0.8
H 1.2 -0.4 0.5
H -1.2 0.2 0.8
H -2.9 -1.1 -0.6
H -1.6 -1.9 -1.5
H -2.1 -2.1 1.6

Saddle point (Å), 63.8 kcal/mol above the start
C 2.2 2.7 0.4
S 0.5 2.6 -0.1
S 0.5 1.0 -1.4
C 0.4 -0.5 -0.3
C -0.8 -0.5 0.4
C -2.0 -2.1 -1.0
C -1.8 -1.5 0.3
F -0.8 -2.5 1.4
H 2.8 2.9 -0.5
H 2.3 3.6 1.0
H 2.6 1.8 0.9
H 0.6 -1.3 -1.0
H 1.3 -0.4 0.4
H -1.0 0.3 1.2
H -3.0 -2.5 -1.2
H -1.3 -2.0 -1.7
H -2.7 -1.4 1.0

Product (Å), -7.7 kcal/mol from the start
C 2.3 2.5 0.2
S 0.5 2.3 -0.0
S 0.4 0.7 -1.3
C 0.5 -0.7 -0.1
C -0.8 -0.8 0.8
C -2.1 -1.7 -1.2
C -2.0 -1.4 0.1
F -0.4 -1.6 1.8
H 2.8 2.7 -0.7
H 2.4 3.4 0.9
H 2.7 1.6 0.7
H 0.6 -1.6 -0.7
H 1.3 -0.6 0.5
H -1.0 0.2 1.2
H -3.1 -2.1 -1.5
H -1.4 -1.5 -1.9
H -2.8 -1.6 0.8

Bond lengths, start to saddle to product (Å; atoms in order): C5-C6 1.51, 2.40, 2.52; C7-F8 1.37, 1.80, 2.33; C5-F8 2.45, 2.21, 1.40